Computed reactions, easiest found (electronic energies, gas phase; reactants and products apart; closed-shell steps only)

From C=COCON.CS[C]C1=CC1

| product | reaction energy (kcal/mol) | barrier (kcal/mol) | kind |
|---|---|---|---|
| C=C([C]SC)CN.C=COC=O | -82.9 ± 0.8 | 42.1 ± 2.2 |  |